Isomers by computed energy, kcal/mol (gas phase, no zero-point energy; best shapes found; ±0.5 kcal/mol)

| isomer | energy |
|---|---|
| BC(=C)C | 0.0 |
| CC1BC1 | 14.6 |
| B=C(C)C | 19.4 |

| isomer | energy |
|---|---|
| C[C@@H]1CSC[C@@H]1F | 0.0 |
| CC[C@@H]1SC[C@@H]1F | 14.7 |
| CC[C@@H]1S[C@@H]1CF | 16.4 |
| CC/C=C(\F)CS | 18.2 |